Calculated reaction path (gas phase, electronic energies; from a machine-learned potential, ±2 kJ/mol)

O=P(O)(O)CS → OP1(O)(O)CS1

Reactant (Å):
C 0.556 -0.449 0.897
P -0.560 0.096 -0.396
O -0.534 -0.739 -1.592
O -1.955 0.191 0.345
O -0.228 1.631 -0.609
S 2.260 -0.405 0.275
H 0.285 -1.449 1.228
H 0.509 0.231 1.744
H -2.668 -0.117 -0.223
H 0.584 1.750 -1.111
H 2.027 -1.184 -0.789

Transition state (Å), 101 kJ/mol above it:
C 0.622 -0.388 1.074
P -0.435 0.061 -0.259
O -0.105 -0.862 -1.428
O -1.955 -0.029 0.096
O -0.216 1.577 -0.597
S 2.181 -0.486 0.096
H 0.337 -1.344 1.508
H 0.654 0.385 1.838
H -2.540 -0.129 -0.661
H 0.729 1.732 -0.748
H 1.008 -0.962 -1.154

Product (Å), at 90 kJ/mol:
C 0.613 -0.376 1.145
P -0.379 0.034 -0.224
O -0.220 -1.020 -1.365
O -1.915 0.029 0.081
O -0.095 1.493 -0.703
S 2.191 -0.198 0.197
H 0.429 -1.390 1.492
H 0.511 0.339 1.957
H -2.486 0.241 -0.664
H 0.885 1.572 -0.706
H 0.747 -1.170 -1.441

Changing bonds at start, saddle and product (Å; atoms numbered as listed): S6-H11 1.34, 1.78, 2.39; P2-S6 2.94, 2.70, 2.61; O3-H11 2.72, 1.15, 0.98


CC(C)(C)C(C)(Br)N=O → C/C(Br)=N/O.C=C(C)C

Reactant (Å):
C -0.343 -0.935 -1.463
C 0.065 -0.513 -0.053
C 1.278 -1.333 0.389
C -1.104 -0.814 0.896
C 0.403 1.003 0.001
C -0.779 1.938 -0.214
Br 1.790 1.480 -1.291
N 0.852 1.296 1.407
O 1.916 1.826 1.545
H 0.482 -0.842 -2.166
H -1.183 -0.349 -1.836
H -0.655 -1.979 -1.436
H 2.146 -1.124 -0.235
H 1.540 -1.129 1.427
H 1.045 -2.394 0.306
H -1.250 -1.894 0.931
H -0.907 -0.462 1.906
H -2.033 -0.368 0.544
H -1.512 1.798 0.579
H -1.247 1.742 -1.174
H -0.439 2.970 -0.196

Transition state (Å), 178 kJ/mol above it:
C -0.239 -0.898 -1.523
C 0.064 -0.933 -0.062
C 1.349 -1.348 0.382
C -1.102 -1.073 0.863
C 0.371 1.498 0.132
C -0.927 2.138 -0.225
Br 1.784 1.736 -1.151
N 0.645 1.238 1.385
O 1.845 0.852 1.668
H 0.633 -0.634 -2.114
H -1.067 -0.236 -1.767
H -0.545 -1.911 -1.806
H 2.047 -1.621 -0.402
H 1.823 -0.385 0.939
H 1.332 -2.038 1.223
H -1.482 -2.095 0.768
H -0.811 -0.905 1.896
H -1.912 -0.396 0.599
H -1.626 2.002 0.597
H -1.343 1.722 -1.140
H -0.775 3.204 -0.390

Product (Å), at 16 kJ/mol:
C -0.157 -1.413 -1.674
C 0.248 -1.586 -0.242
C 1.523 -1.744 0.118
C -0.867 -1.571 0.760
C 0.091 2.044 0.386
C -1.199 2.618 -0.079
Br 1.498 1.999 -0.919
N 0.244 1.610 1.567
O 1.440 1.077 1.946
H 0.703 -1.439 -2.340
H -0.670 -0.458 -1.815
H -0.855 -2.195 -1.975
H 2.317 -1.755 -0.617
H 1.997 1.011 1.149
H 1.800 -1.868 1.157
H -1.582 -2.369 0.552
H -0.494 -1.689 1.774
H -1.415 -0.629 0.710
H -1.902 2.614 0.750
H -1.600 2.027 -0.902
H -1.055 3.636 -0.436

Changing bonds at start, saddle and product (Å; atoms numbered as listed): C2-C5 1.55, 2.46, 3.69; C3-H14 1.09, 1.21, 2.98; O9-H14 2.98, 1.44, 0.97